Computed reactions, easiest found (gas phase, electronic energies; relative to separate molecules; from a machine-learned potential, ±4 kJ/mol)

{
  "reactant": "C=CC/C=C\\Br.[C-]#[N+]C(N)C=N",
  "reactions_kj_mol": [
    {
      "product": "N=C/C(N)=N\\[C]CCC/C=C\\Br",
      "barrier": 151,
      "reaction_energy": -34,
      "type": "addition"
    },
    {
      "product": "CC([C]/N=C(/N)C=N)C/C=C\\Br",
      "barrier": 163,
      "reaction_energy": -37,
      "type": "addition"
    },
    {
      "product": "[C-]#[N+]C(C=N)NCCC/C=C\\Br",
      "barrier": 274,
      "reaction_energy": -77,
      "type": "addition"
    }
  ]
}